Isomers by computed energy, kcal/mol (gas phase, electronic energies; best shapes found)

| isomer | energy |
|---|---|
| C=C1NC(=S)OO1 | 0.0 |
| C#CNC(=S)OO | 35.3 ± 0.5 |
| C#C/N=C(/S)OO | 45.9 ± 0.5 |
| C#CNC1(S)OO1 | 52.9 ± 0.5 |

| isomer | energy |
|---|---|
| F/C(Cl)=C1/CC[C]N1 | 0.0 |
| C#CN/C(C)=C(\F)Cl | 4.5 ± 0.6 |
| CC1=[NH+][C-]=CC1(F)Cl | 17.3 ± 0.6 |

| isomer | energy |
|---|---|
| CP(C)Cl | 0.0 |
| CCPCl | 8.7 ± 0.3 |
| CPCCl | 24.4 ± 0.3 |
| C=[PH](C)Cl | 31.7 ± 0.3 |

| isomer | energy |
|---|---|
| PCc1cccs1 | 0.0 |
| P/C=C1/C=CCS1 | 13.8 ± 0.5 |
| P/C=C1\C=CCS1 | 15.3 ± 0.5 |
| C1=CC2(CP2)SC1 | 18.5 ± 0.5 |
| C1=CSC2(C1)CP2 | 19.1 ± 0.5 |